Easiest reactions found, calculated (electronic energies, gas phase; products apart; closed-shell steps only; from a machine-learned potential)

**CN1CC1(F)C(N)=O**

| product | barrier (kcal/mol) | reaction energy (kcal/mol) | kind |
|---|---|---|---|
| CN1CC1(F)C(=N)O | 48.2 ± 0.6 | 14.2 ± 0.6 | [1,3] hydrogen shift |
| C/N=C(\F)CC(N)=O | 59.7 ± 2.1 | -25.1 ± 0.6 |  |
| C=NC(C)(F)C(N)=O | 63.0 ± 0.6 | -17.7 ± 0.6 |  |
| C=NC/C(F)=C(\N)O | 71.7 ± 0.7 | 15.0 ± 0.6 |  |
| CF.NC(=O)C1=NC1 | 99.9 ± 0.6 | 31.9 ± 0.6 | loss of fluoromethane |

* * *

**C=C(C#N)CCl**

| product | barrier (kcal/mol) | reaction energy (kcal/mol) | kind |
|---|---|---|---|
| [C-]#[N+]C(=C)CCl | 59.4 ± 0.4 | 21.7 ± 0.4 | [1,2] shift of a group |
| N#CC1(Cl)CC1 | 71.5 ± 2.1 | 10.3 ± 0.4 |  |
| N=C1C=C1CCl | 112.0 ± 0.4 | 47.3 ± 0.4 |  |
| C=C1C(=N)C1Cl | 114.9 ± 0.4 | 49.4 ± 0.4 |  |
| C#CCCl.[C-]#[NH+] | 117.7 ± 0.5 | 59.3 ± 0.4 |  |

* * *

**CC1(F)CN(N)PCO1**

| product | barrier (kcal/mol) | reaction energy (kcal/mol) | kind |
|---|---|---|---|
| CC1(F)CN([NH3+])[P-]CO1 | 47.4 ± 0.6 | 40.8 ± 0.6 | [1,3] hydrogen shift |
| CC1=CN(N)PCO1.F | 60.7 ± 0.7 | 17.3 ± 0.7 | loss of hydrogen fluoride |
| C=PN(N)CC(C)(O)F | 63.5 ± 0.6 | 2.5 ± 0.6 |  |
| CC1(F)CN=[PH](N)CO1 | 69.6 ± 0.7 | -22.0 ± 0.7 | [1,2] shift of a group |
| CC1(F)[CH-]N([NH3+])PCO1 | 72.4 ± 0.6 | 71.9 ± 0.6 | [1,3] hydrogen shift |
| CC(=O)CN(N)PCF | 83.0 ± 0.6 | 7.0 ± 0.7 |  |

* * *

**O=NC(=O)OC1=CNO1**

| product | barrier (kcal/mol) | reaction energy (kcal/mol) | kind |
|---|---|---|---|
| N=CC(=O)OC(=O)N=O | 17.8 ± 0.6 | -68.9 ± 0.6 | ring opening |
| O=NC(=O)OC1[C]NO1 | 63.6 ± 2.1 | 25.8 ± 2.1 | [1,2] hydrogen shift |